Easiest reactions found, calculated (gas phase, no zero-point energy; products apart; closed-shell steps only)

From CCOC(C)CS
* C=CCS.CCO, barrier 70.3 ± 0.5 kcal/mol; reaction energy +19.1 ± 0.5 kcal/mol  (loss of ethanol)
* C=S.CCOCC, barrier 80.7 ± 0.5 kcal/mol; reaction energy +28.7 ± 0.5 kcal/mol
* CCOC(S)CC, barrier 87.6 ± 0.5 kcal/mol; reaction energy -1.5 ± 0.5 kcal/mol
* CC=O.CCCS, barrier 88.6 ± 2.1 kcal/mol; reaction energy +5.9 ± 0.5 kcal/mol  (loss of acetaldehyde)

From N[C@@H](O)[C@@](S)(Cl)[C@H](F)C#CO
* N.O=C[C@@](S)(Cl)[C@H](F)C#CO, barrier 38.1 ± 0.8 kcal/mol; reaction energy +15.6 ± 0.8 kcal/mol  (loss of ammonia)
* N[C@@H](O)[C@]1(Cl)S[C@H]([C]O)[C@H]1F, barrier 41.9 ± 2.2 kcal/mol; reaction energy +14.8 ± 0.8 kcal/mol
* N/C(O)=C(/S)Cl.OC=C=CF, barrier 51.8 ± 0.8 kcal/mol; reaction energy +9.1 ± 0.8 kcal/mol
* N=C[C@@](S)(Cl)[C@H](F)C#CO.O, barrier 63.8 ± 0.8 kcal/mol; reaction energy +17.1 ± 0.8 kcal/mol  (loss of water)
* O[C][C@H]1N[C@@H](O)[C@@](S)(Cl)[C@@H]1F, barrier 65.0 ± 2.1 kcal/mol; reaction energy +6.7 ± 0.8 kcal/mol
* N[C@H]1OC(O)=C[C@@H](F)[C@]1(S)Cl, barrier 78.2 ± 0.8 kcal/mol; reaction energy -44.9 ± 0.8 kcal/mol

From CC1=C=C(C#N)C(C)=CO1
* CC#C/C(C#N)=C(/C)C=O, barrier 13.9 ± 0.7 kcal/mol; reaction energy -17.4 ± 0.7 kcal/mol  (ring opening)

From CN[C@@]1(C)[C@H](C)N1C
* C[CH-]/[N+](C)=C(/C)NC, barrier 51.0 ± 0.6 kcal/mol; reaction energy +27.4 ± 0.6 kcal/mol  (ring opening)
* C/N=C(/C)C(C)NC, barrier 54.5 ± 0.6 kcal/mol; reaction energy -11.8 ± 0.6 kcal/mol
* C.C/N=C1/C(C)N1C, barrier 102.3 ± 0.6 kcal/mol; reaction energy +21.0 ± 0.6 kcal/mol  (loss of methane)